Calculated reactions, lowest barriers found (gas phase, no zero-point energy; relative to separate molecules; products apart, ions in contact; closed-shell steps only; from a machine-learned potential)

Reactant: O.O=C(O)CCl
Product: OC(O)(O)CCl
Barrier: 174 ± 2 kJ/mol
Reaction energy: -6 ± 2 kJ/mol

Reactant: O.O=C(O)CCl
Product: Cl.O=C(O)CO
Barrier: 265 ± 2 kJ/mol
Reaction energy: +6 ± 2 kJ/mol

Reactant: O.O=C(O)CCl
Product: CCl.O=C(O)O
Barrier: 339 ± 2 kJ/mol
Reaction energy: -26 ± 2 kJ/mol

---

Reactant: O=C(O)Cc1ccncc1.O=[O+][O-]
Product: O=C(O)C[C@]12C=CN=C[C@H]1OOO2
Barrier: 51 ± 4 kJ/mol
Reaction energy: -97 ± 4 kJ/mol

Reactant: O=C(O)Cc1ccncc1.O=[O+][O-]
Product: O=C(O)C(OOO)c1ccncc1
Barrier: 94 ± 9 kJ/mol
Reaction energy: -173 ± 4 kJ/mol

Reactant: O=C(O)Cc1ccncc1.O=[O+][O-]
Product: O=C(O)CC1=CC=[N+]=C=C1.[O-]OO
Barrier: 121 ± 9 kJ/mol
Reaction energy: +101 ± 9 kJ/mol

Reactant: O=C(O)Cc1ccncc1.O=[O+][O-]
Product: O=C(O)Cc1ccnc(OOO)c1
Barrier: 123 ± 9 kJ/mol
Reaction energy: -220 ± 4 kJ/mol

Reactant: O=C(O)Cc1ccncc1.O=[O+][O-]
Product: OC1(Cc2ccncc2)OOOO1
Barrier: 132 ± 4 kJ/mol
Reaction energy: +70 ± 4 kJ/mol

Reactant: O=C(O)Cc1ccncc1.O=[O+][O-]
Product: O=C(O)Cc1ccncc1OOO
Barrier: 138 ± 9 kJ/mol
Reaction energy: -200 ± 4 kJ/mol

---

Reactant: C[SiH2]N1/C(=C(\C)Br)CC1(N)O
Product: C[SiH2]N/C(CC(N)=O)=C(\C)Br
Barrier: 109 ± 3 kJ/mol
Reaction energy: -106 ± 3 kJ/mol

Reactant: C[SiH2]N1/C(=C(\C)Br)CC1(N)O
Product: C[SiH2]N/C(CC(=N)O)=C(\C)Br
Barrier: 192 ± 3 kJ/mol
Reaction energy: -47 ± 3 kJ/mol

Reactant: C[SiH2]N1/C(=C(\C)Br)CC1(N)O
Product: C[SiH2]N1C(=N)C/C1=C(/C)Br.O
Barrier: 204 ± 3 kJ/mol
Reaction energy: +39 ± 3 kJ/mol

Reactant: C[SiH2]N1/C(=C(\C)Br)CC1(N)O
Product: C[SiH2]N(C(N)=O)/C(C)=C(\C)Br
Barrier: 243 ± 3 kJ/mol
Reaction energy: -133 ± 3 kJ/mol

Reactant: C[SiH2]N1/C(=C(\C)Br)CC1(N)O
Product: C[SiH2]N(C(=N)O)/C(C)=C(\C)Br
Barrier: 358 ± 3 kJ/mol
Reaction energy: -65 ± 3 kJ/mol

---

Reactant: CN1CSS1
Product: C=[N+](C)S[S-]
Barrier: 91 ± 2 kJ/mol
Reaction energy: -21 ± 1 kJ/mol

Reactant: CN1CSS1
Product: C[N+](=S)C[S-]
Barrier: 108 ± 9 kJ/mol
Reaction energy: +89 ± 9 kJ/mol

Reactant: CN1CSS1
Product: CN1CS1=S
Barrier: 120 ± 8 kJ/mol
Reaction energy: +13 ± 2 kJ/mol

---

Reactant: CSc1c[n+](C)[c-]n1C
Product: CSc1cnc(C)n1C
Barrier: 250 ± 3 kJ/mol
Reaction energy: -140 ± 3 kJ/mol

Reactant: CSc1c[n+](C)[c-]n1C
Product: CSC1[C]N(C)[C]N1C
Barrier: 285 ± 3 kJ/mol
Reaction energy: +204 ± 3 kJ/mol

Reactant: CSc1c[n+](C)[c-]n1C
Product: CSC1=[C-][NH+](C)[C]N1C
Barrier: 381 ± 3 kJ/mol
Reaction energy: +304 ± 3 kJ/mol

---

Reactant: C#CCCC(=O)O.O=[O+][O-]
Product: O=C(O)CCC1=COOO1
Barrier: 38 ± 2 kJ/mol
Reaction energy: -265 ± 2 kJ/mol

Reactant: C#CCCC(=O)O.O=[O+][O-]
Product: C#CCCC(=O)OOOO
Barrier: 81 ± 2 kJ/mol
Reaction energy: +51 ± 2 kJ/mol

Reactant: C#CCCC(=O)O.O=[O+][O-]
Product: C#CC(CC(=O)O)OOO
Barrier: 102 ± 9 kJ/mol
Reaction energy: -176 ± 2 kJ/mol

Reactant: C#CCCC(=O)O.O=[O+][O-]
Product: C#CCC(OOO)C(=O)O
Barrier: 115 ± 9 kJ/mol
Reaction energy: -169 ± 2 kJ/mol

---

Reactant: CC/C(CF)=N\CO
Product: C=O.CCC(=N)CF
Barrier: 189 ± 2 kJ/mol
Reaction energy: +65 ± 2 kJ/mol

Reactant: CC/C(CF)=N\CO
Product: C=N/C(=C/C)CF.O
Barrier: 241 ± 2 kJ/mol
Reaction energy: +62 ± 2 kJ/mol

---

Reactant: CS(=O)CC(=O)O.OO
Product: CS(O)(CC(=O)O)OO
Barrier: 103 ± 3 kJ/mol
Reaction energy: +59 ± 3 kJ/mol

---

Reactant: COCCC(=O)O.c1c[nH]cn1
Product: COCCC(=O)OC1CNC=N1
Barrier: 171 ± 4 kJ/mol
Reaction energy: +20 ± 4 kJ/mol

Reactant: COCCC(=O)O.c1c[nH]cn1
Product: COC/C=C(\O)OC1CN=CN1
Barrier: 232 ± 4 kJ/mol
Reaction energy: +101 ± 4 kJ/mol

Reactant: COCCC(=O)O.c1c[nH]cn1
Product: COC[C@H](C(=O)O)[C@H]1C=NCN1
Barrier: 266 ± 4 kJ/mol
Reaction energy: +28 ± 4 kJ/mol

---

Reactant: C#N.CC(=O)O
Product: CC(=O)OC=N
Barrier: 96 ± 2 kJ/mol
Reaction energy: -17 ± 2 kJ/mol

Reactant: C#N.CC(=O)O
Product: C=C(O)OC=N
Barrier: 195 ± 2 kJ/mol
Reaction energy: +92 ± 2 kJ/mol

Reactant: C#N.CC(=O)O
Product: [C-]#[N+]C(C)(O)O
Barrier: 202 ± 2 kJ/mol
Reaction energy: +82 ± 2 kJ/mol

Reactant: C#N.CC(=O)O
Product: CC(=O)C#N.O
Barrier: 242 ± 2 kJ/mol
Reaction energy: +51 ± 2 kJ/mol

Reactant: C#N.CC(=O)O
Product: CC(=O)/N=C\O
Barrier: 249 ± 2 kJ/mol
Reaction energy: -36 ± 2 kJ/mol

---

Reactant: CC(C)(Br)/C(C#N)=N/CO
Product: C=O.CC(C)(Br)C(=N)C#N
Barrier: 209 ± 3 kJ/mol
Reaction energy: +73 ± 3 kJ/mol

Reactant: CC(C)(Br)/C(C#N)=N/CO
Product: CC(C)=C(C#N)/[NH+]=C/O.[Br-]
Barrier: 210 ± 3 kJ/mol
Reaction energy: -60 ± 3 kJ/mol

Reactant: CC(C)(Br)/C(C#N)=N/CO
Product: Br.C=C(C)/C(C#N)=N/CO
Barrier: 211 ± 3 kJ/mol
Reaction energy: +74 ± 3 kJ/mol

Reactant: CC(C)(Br)/C(C#N)=N/CO
Product: CC(C)(Br)C(=C=N)/N=C/O
Barrier: 217 ± 3 kJ/mol
Reaction energy: +53 ± 3 kJ/mol

Reactant: CC(C)(Br)/C(C#N)=N/CO
Product: CC(C)(Br)C1=NCOC1=N
Barrier: 256 ± 3 kJ/mol
Reaction energy: -55 ± 3 kJ/mol

Reactant: CC(C)(Br)/C(C#N)=N/CO
Product: CC(CBr)/C(C#N)=N/CO
Barrier: 294 ± 3 kJ/mol
Reaction energy: +9 ± 3 kJ/mol

Reactant: CC(C)(Br)/C(C#N)=N/CO
Product: C=C(C)Br.N=C=C=NCO
Barrier: 339 ± 3 kJ/mol
Reaction energy: +297 ± 3 kJ/mol

---

Reactant: C=P(C)(C)C.O=C(O)CCl
Product: CP1(C)(C)CC(O)(CCl)O1
Barrier: -8 ± 3 kJ/mol
Reaction energy: -96 ± 3 kJ/mol

Reactant: C=P(C)(C)C.O=C(O)CCl
Product: C=P(C)(C)CC(O)(O)CCl
Barrier: 349 ± 3 kJ/mol
Reaction energy: -12 ± 3 kJ/mol